Easiest reactions found, calculated (gas phase, electronic energies; reactants and products apart; closed-shell steps only; from a machine-learned potential, ±0.7 kcal/mol)

Reactant: O=C1OB(O)CC/C1=N\O
Product: O=C1OB([O-])CC/C1=[NH+]\O
Barrier: 77.7 kcal/mol
Reaction energy: 55.1 kcal/mol

Reactant: O=C1OB(O)CC/C1=N\O
Product: O=C=C(CCB(O)O)N=O
Barrier: 81.6 kcal/mol
Reaction energy: 32.1 kcal/mol

Reactant: O=C1OB(O)CC/C1=N\O
Product: CCB(O)OC(=O)C#[N+][O-]
Barrier: 82.2 kcal/mol
Reaction energy: 29.9 kcal/mol

Reactant: O=C1OB(O)CC/C1=N\O
Product: C=C(N=O)C(=O)OB(C)O
Barrier: 90.9 kcal/mol
Reaction energy: 31.1 kcal/mol

Reactant: CC1BCCC1.C[C@]1(O)O[C@@H]1Cl
Product: CCCCCBO[C@@]1(C)O[C@@H]1Cl
Barrier: 20.9 kcal/mol
Reaction energy: -40.5 kcal/mol

Reactant: C=C(O/C=C\C)OC(=O)F
Product: C=C[C@H]1O[C@]1(C)OC(=O)F
Barrier: 51.6 kcal/mol
Reaction energy: -0.7 kcal/mol

Reactant: C=C(O/C=C\C)OC(=O)F
Product: C#CO/C=C\C.O=C(O)F
Barrier: 53.5 kcal/mol
Reaction energy: 39.1 kcal/mol

Reactant: C=C(O/C=C\C)OC(=O)F
Product: C#COC(=O)F.CCC=O
Barrier: 73.8 kcal/mol
Reaction energy: 39.2 kcal/mol

Reactant: C=C(O/C=C\C)OC(=O)F
Product: C=C(OC(=O)F)OC1CC1
Barrier: 79.7 kcal/mol
Reaction energy: 8.5 kcal/mol

Reactant: C=C(O/C=C\C)OC(=O)F
Product: CC1(OC(=O)F)CC=CO1
Barrier: 91.4 kcal/mol
Reaction energy: -24.8 kcal/mol